Isomers by computed energy, kcal/mol (gas phase, electronic energies; best shapes found; machine-learned potential)

C=C1[C@@H](CC)CC[C@H]1C < C=CC(C)/C(C)=C/CC < C/C=C/[C@]1(C)[C@H](C)[C@@H]1C < CC/C=C(\C)C1(C)CC1
0.0, 17.0 ± 0.4, 20.4 ± 0.4, 20.8 ± 0.4

---

C=CC(N)N1NCCCC1=O < C=CCC(=O)N(N)C(N)C=C < C=C[C@@H](N)N(N)[C@@H]1C=CCO1
0.0, 13.4 ± 0.8, 31.2 ± 0.8